Computed reactions and their energies (gas phase, electronic energies; products apart; closed-shell steps only; ±0.6 kcal/mol)

C[C@@H](S)C1=N[C@H:1]2N[C@@H:2]12 → CC(S)c1n[cH:1][nH][cH:2]1 (ring opening): broken C1-C2; reaction energy -71.1 kcal/mol

C[C@@H](S)[C:1]1=[N:2][C@H:3]2[NH:4][C@@H:5]12 → C[C@@H](S)[C@:1]12[NH:2][C@H:3]1[N:4]=[CH:5]2 (rearrangement): broken C3-C5, N4-H6; formed C1-C3, N2-H6; reaction energy 3.0 kcal/mol

C[C@H](S)C1=N[C@@H:1]2[NH:2][C@H:3]12 → CC(S)C1=N[CH2:1][N:2]=[CH:3]1 (rearrangement): broken C1-C3, N2-H4; formed C1-H4; reaction energy -56.4 kcal/mol

C[C@@]12[C@](C)(O)C[CH2:3][C@@H:2]1[C@H:1]2C → C[C@@]1([CH2:1]C)[C@](C)(O)C[CH:3]=[CH:2]1 (rearrangement): broken C1-C2, C3-H4; formed C1-H4; reaction energy -3.0 kcal/mol

C[C@@H]1[C@H]2CC[C@@:1]([CH3:2])([OH:3])[C@@]12C → C[C@@H]1[C@H]2CC[C:1](=[O:3])[C@@]12C.[CH4:2] (loss of methane): broken C1-C2, O3-H4; formed C2-H4; reaction energy 4.3 kcal/mol